Lowest calculated barriers found (electronic energies, gas phase; products apart)

reaction, barrier, reaction energy (kcal/mol)
C=NC(Br)(OCC)N1CC1 -> C=N/C(=N\CCBr)OCC | 32 ± 1 | -25 ± 1
C=NC(Br)(OCC)N1CC1 -> C=N/C(=N/CCBr)OCC | 32 ± 1 | -23 ± 1
C=NC(Br)(OCC)N1CC1 -> C/N=C(/Br)N1CC1.CC=O | 48 ± 1 | 7 ± 1
C=NC(Br)(OCC)N1CC1 -> C=N/C(Br)=N/CCOCC | 59 ± 1 | -13 ± 1
C=NC(Br)(OCC)N1CC1 -> C=C.C=NC(O)(Br)N1CC1 | 72 ± 1 | 18 ± 1
CC/C=N/CC(S)N=S -> C=NC(CC)S/N=C/S | 18 ± 2 | -15 ± 2
CC/C=N/CC(S)N=S -> CC/C=N/CC([S-])[NH+]=S | 27 ± 2 | 5 ± 2
CC/C=N/CC(S)N=S -> CC/C=N/CC1SN1S | 38 ± 2 | 2 ± 2
CC/C=N/CC(S)N=S -> CC/C=N/C/C(S)=N\S | 51 ± 2 | -20 ± 2
CNC1=C2CCN(C2)C1 -> C/N=C1\CN2CCC1C2 | 29 ± 1 | -49 ± 1
C=C[C@@H]1C[C@H](S)N1 -> C=CC(N)CC=S | 30 ± 1 | -6 ± 1
C=C[C@@H]1C[C@H](S)N1 -> C=CC(C)NC=S | 69 ± 1 | -21 ± 1